Calculated relative energies of isomers, kJ/mol (gas phase, electronic energies; best shapes found; from a machine-learned potential)

O=C(CCl)CC(F)(F)F < O/C(=C/Cl)CC(F)(F)F < O/C(=C/C(F)(F)F)CCl < O=C(CCl)C(F)(F)CF < FC(F)(F)CC1(Cl)CO1
0, 37 ± 3, 44 ± 3, 79 ± 3, 93 ± 3

CC=C=CP(C)(=N)O < C/C=C\C1ONP1C < CC=C=CP(C)NO < C/C=C\C=P(/C)=[NH+]/[O-]
0, 237 ± 2, 238 ± 2, 310 ± 9

CCCC(C)(Cl)/C=C/C(=O)S < CCCC(C)(Cl)/C=C/C(O)=S < CCCC(C)(Cl)C=C=C(O)S
0, 5 ± 3, 144 ± 3

C[C@@H]1O[C@H](O)CC1=S < CC(O)/C(S)=C\C=O < CC(O)C(=S)CC=O < CC(O)C(=S)/C=C/O < C/C(O)=C1\CCOS1
0, 34 ± 2, 38 ± 2, 39 ± 2, 73 ± 2

C=Cc1nc(Cl)co1 < C=C=C1N=C(Cl)CO1 < C=C=C=NC(Cl)C=O < Cl[C-]1COC2=CC=[N+]21
0, 144 ± 2, 211 ± 2, 406 ± 9

N=C1NCC(OP)N1 < N#CNCC(N)OP < NC1(OP)CN[C]N1
0, 57 ± 2, 117 ± 2